Loss of water, calculated reaction energy (gas phase, no zero-point energy; products apart; closed-shell steps only; ±2 kJ/mol)

(reaction energy; kJ/mol)
- CC(O)/N=C/CCl → C/C=N/C=C/Cl.O: +55
- C[C@H](Br)[C@@H](O)ON → C/C(Br)=C\ON.O: +92
- CC1(O)CC(=S)N=N1 → CC1=CC(=S)N=N1.O: +57
- COC([SiH3])(CCC(=O)O)OC → COC1(OC)CCC(=O)[SiH2]1.O: +71
- C=C(N)C(C)CO → C=C(C)C(=C)N.O: +37
- COC(=O)C(CCCO)(OC)OC → C=CCC(OC)(OC)C(=O)OC.O: +59
- CC#CC(C)(O)OC(=N)O → CC#CC(C)(O)OC#N.O: +86
- CSC(C)(O)C1(C)C=C1 → C=C(SC)C1(C)C=C1.O: +69
- OCC(S)CS → C=C(S)CS.O: +45
- C[C@@H](C[C@H](C)F)[C@](C)(N)O → CC(=N)[C@@H](C)C[C@H](C)F.O: +37